Calculated start, saddle point and product (gas phase, no zero-point energy; from a machine-learned potential, ±0.8 kcal/mol)

C[C@@H](Cl)C[C@]12ON=C[C@H]1[C@H]2C → C#N.C/C=C\C(=O)CC(C)Cl (loss of hydrogen cyanide)

Reactant (Å):
C 3.096 -0.928 1.070
C 1.868 -0.664 0.226
Cl 1.505 -2.150 -0.733
C 0.674 -0.273 1.070
C -0.563 0.166 0.336
O -1.407 0.903 1.213
N -2.753 0.605 0.950
C -2.798 -0.256 0.001
C -1.492 -0.628 -0.556
C -0.670 0.539 -1.105
C -1.282 1.834 -1.559
H 3.941 -1.207 0.447
H 2.905 -1.736 1.775
H 3.353 -0.030 1.632
H 2.073 0.102 -0.518
H 0.986 0.577 1.685
H 0.426 -1.087 1.755
H -3.762 -0.634 -0.302
H -1.290 -1.628 -0.902
H 0.151 0.178 -1.710
H -2.068 2.164 -0.882
H -1.709 1.727 -2.556
H -0.525 2.616 -1.594

Transition state (Å), 39.8 kcal/mol above it:
C 3.087 -0.933 1.107
C 1.845 -0.628 0.297
Cl 1.539 -2.022 -0.812
C 0.638 -0.373 1.184
C -0.570 0.273 0.536
O -1.174 1.225 1.103
N -3.211 0.525 0.879
C -2.855 -0.253 -0.022
C -1.414 -0.466 -0.465
C -0.713 0.493 -1.314
C -1.228 1.851 -1.642
H 3.929 -1.152 0.455
H 2.917 -1.790 1.757
H 3.336 -0.070 1.725
H 2.012 0.219 -0.364
H 0.952 0.318 1.968
H 0.344 -1.310 1.665
H -3.601 -0.870 -0.525
H -1.134 -1.499 -0.648
H 0.064 0.070 -1.938
H -1.690 2.314 -0.772
H -1.984 1.780 -2.430
H -0.427 2.491 -2.005

Product (Å), at -26.8 kcal/mol:
C 3.110 -1.585 1.647
C 2.218 -0.786 0.725
Cl 2.399 -1.408 -0.958
C 0.755 -0.855 1.129
C -0.128 -0.012 0.224
O -0.132 1.203 0.365
N -3.676 3.243 0.077
C -2.668 2.973 0.578
C -0.944 -0.746 -0.761
C -1.657 -0.224 -1.769
C -1.801 1.202 -2.176
H 4.144 -1.564 1.312
H 2.774 -2.619 1.683
H 3.055 -1.170 2.655
H 2.524 0.257 0.672
H 0.671 -0.443 2.137
H 0.424 -1.893 1.144
H -1.722 2.702 0.995
H -0.915 -1.822 -0.663
H -2.198 -0.932 -2.388
H -1.227 1.872 -1.550
H -2.852 1.486 -2.122
H -1.491 1.313 -3.216

Bond lengths, start to saddle to product (Å; atoms in order): C5–C10 1.49, 1.87, 2.52; O6–N7 1.40, 2.17, 4.10; C8–C9 1.47, 1.52, 4.31